Loss of methane, calculated barrier and reaction energy (gas phase, no zero-point energy; products apart, ions in contact; closed-shell steps only)

barrier, reaction energy in kcal/mol
- CCNOC(C)(C)/N=N/C → C.C=NOC(C)(C)/N=N/C: 94 ± 2, 11 ± 1
- CP(C)C[NH2+]C(C)(C)C → C.CC(C)=[NH+]CP(C)C: 81 ± 1, 9 ± 1
- CC(S)N(CN)CN → C.NCN(C=S)CN: 81 ± 2, -2 ± 1
- C[C@@H](N)[C@@H](F)N(N)SN → C.N=CC(F)N(N)SN: 94 ± 2, 21 ± 1
- CCC1(C)CC=C1Br → C.CCC1=CC=C1Br: 97 ± 2, 56 ± 1
- C[C@@H]1[C@H](Cl)[C@@](C)(N)S[Si@H]1O → C.C[C@@H]1[C@H](Cl)C(=N)S[Si@H]1O: 84 ± 2, 13 ± 1